[R]C(O)(O)CC(=O)O (loss of water): calculated barriers against R (gas phase, electronic energies; products apart; lowest routes found)

R = propynyl: CC#CC(O)(O)CC(=O)O → CC#CC(=O)CC(=O)O.O

| R | barrier (kJ/mol) | reaction energy (kJ/mol) |
|---|---|---|
| amino | 169 ± 2 | -9 ± 2 |
| propynyl | 187 ± 2 | 39 ± 2 |
| methoxycarbonyl | 189 ± 2 | 63 ± 2 |
| formyl | 192 ± 2 | 57 ± 2 |
| dimethylphosphino | 192 ± 3 | 40 ± 3 |
| cyanomethyl | 195 ± 3 | 56 ± 3 |
| 4-fluorophenyl | 208 ± 4 | 44 ± 4 |